Computed reactions, easiest found (electronic energies, gas phase; reactants and products apart; closed-shell steps only; machine-learned potential, ±3 kJ/mol)

reaction, barrier, reaction energy (kJ/mol)
C/C=C/C(C)(C)C.CCO>>CCOC(CC)C(C)(C)C  222  -65
C/C=C/C(C)(C)C.CCO>>CCOC(C)CC(C)(C)C  230  -66
C/C=C/C(C)(C)C.CCO>>C[C@H](O)[C@H](C)CC(C)(C)C  370  -96
CCN1CCSC1(F)Br>>CC[NH+]1C[CH-]SC1(F)Br  320  301
CCN1CCSC1(F)Br>>C=C.FC1(Br)NCCS1  339  104
CCN1CCSC1(F)Br>>CCN(CCF)C(=S)Br  375  14
CCN1CCSC1(F)Br>>CCSCC/N=C(/F)Br  389  37
CCN1CCSC1(F)Br>>CCSCC/N=C(\F)Br  389  46